Loss of ammonia, calculated (electronic energies, gas phase; closed-shell steps only; from a machine-learned potential, ±0.6 kcal/mol)

(barrier; kcal/mol)
C=C[SiH2]C(C)(N)O → C=C[SiH2]C(C)=O.N: 39.7
C[C@@](F)(CN)[C@H](N)O → CC(F)(C=O)CN.N: 40.8
C/C(=C/CN)C[SiH3] → C=C/C(C)=C\[SiH3].N: 46.8
CO/C(C)=C/C(N)N → C=C(/C=C/N)OC.N: 51.6
NC1CP1N → N.NC1C=P1: 56.1
CC(C)ONC(N)N → CC(C)ONC=N.N: 57.1
C=C(C)CNC(N)O → C=C(C)C/N=C\O.N: 60.7
N/C=C(/F)CNN → N.N=C/C(F)=C\N: 69.6
C=C(N)/C(=C\C)N(C)N → C=N/C(=C/C)C(=C)N.N: 70.9
C[C@@H](N)C1=C[C@H](F)O1 → C=CC1=CC(F)O1.N: 72.2
C=CN=C=NC(C)(N)[SiH3] → C=CN=C=NC(=C)[SiH3].N: 74.5
C/C(=C/CN)C[SiH3] → C=CC(=C)C[SiH3].N: 77.5